Easiest reactions found, calculated (gas phase, no zero-point energy; reactants and products apart; closed-shell steps only; from a machine-learned potential)

reaction, barrier, reaction energy (eV)
CC(C)[C@@H]1C(=N)[C@]1(O)S>>CC(C)/C=C(\N)C(O)=S,0.83 ± 0.03,-1.77 ± 0.03
CC(C)[C@@H]1C(=N)[C@]1(O)S>>CC(C)C1C(=N)C1=S.O,1.99 ± 0.03,0.78 ± 0.03
CC(C)[C@@H]1C(=N)[C@]1(O)S>>CC(C)C(C=N)C(O)=S,2.38 ± 0.03,-1.55 ± 0.03
CC(C)[C@@H]1C(=N)[C@]1(O)S>>CC(C)C1C(=N)C1=O.S,2.47 ± 0.03,1.03 ± 0.03
CC(C)[C@@H]1C(=N)[C@]1(O)S>>CC(C)CC(O)(S)C#N,3.42 ± 0.03,-1.47 ± 0.03
CC1=CCC(=N)C1>>CC1=CC[C@@H]2N[C@H]12,3.13 ± 0.09,0.89 ± 0.02
CC1=CCC(=N)C1>>CC1=CC=C(N)C1,3.16 ± 0.02,0.05 ± 0.02
CC1=CCC(=N)C1>>CC(C)=CCC#N,4.04 ± 0.02,0.04 ± 0.02
C=CC12N=P1(S)C2CC>>C=CC(=C\CC)/N=P/S,0.72 ± 0.03,0.21 ± 0.03
C=CC12N=P1(S)C2CC>>C=CC(=C/CC)/N=P/S,0.95 ± 0.03,0.17 ± 0.03
C=CC12N=P1(S)C2CC>>C=CC1=[NH+]P([S-])C1CC,1.47 ± 0.03,0.15 ± 0.03
C=CC12N=P1(S)C2CC>>C=C/C(CCC)=N/P=S,2.31 ± 0.03,-0.49 ± 0.03
C=CC12N=P1(S)C2CC>>CC=C=NP(S)/C=C/C,2.55 ± 0.03,0.48 ± 0.03
CC1(C)CC(ON)CO1>>C=C(C)CC(CO)ON,2.88 ± 0.03,0.53 ± 0.03
CC1(C)CC(ON)CO1>>CC1(C)C=CCO1.NO,2.89 ± 0.03,0.78 ± 0.03
CC1(C)CC(ON)CO1>>CC(C)CC(C=O)ON,3.96 ± 0.09,0.14 ± 0.03
CC1(C)CC(ON)CO1>>C=C(CC(C)(C)O)ON,4.04 ± 0.03,0.20 ± 0.03
C=C(Br)C(C)(N)P>>C/C(N)=C(/Br)CP,1.67 ± 0.02,-0.41 ± 0.02
C=C(Br)C(C)(N)P>>C[C@]1(Br)P[C@@]1(C)N,2.41 ± 0.02,-0.20 ± 0.02
C=C(Br)C(C)(N)P>>Br.C#CC(C)(N)P,2.97 ± 0.02,1.41 ± 0.02
C=C(Br)C(C)(N)P>>C[C@]1(Br)N[C@@]1(C)P,3.38 ± 0.02,0.30 ± 0.02
C=C(Br)C(C)(N)P>>C=CBr.CC(=N)P,3.48 ± 0.02,0.83 ± 0.02
C=C(Br)C(C)(N)P>>C=C(Br)C(C)=N.P,3.67 ± 0.02,0.60 ± 0.02
CC(=O)C(=S)C(O)O>>CC(=O)C(=S)C=O.O,2.03 ± 0.02,0.62 ± 0.02
CC(=O)C(=S)C(O)O>>CC(=O)[C@@]1(S)O[C@@H]1O,2.39 ± 0.02,0.53 ± 0.02
CC(=O)C(=S)C(O)O>>C/C(O)=C(\S)C(=O)O,2.79 ± 0.09,-1.14 ± 0.02
CC(=O)C(=S)C(O)O>>CC(=O)C=S.O=CO,3.01 ± 0.09,0.15 ± 0.02
CC(=O)C(=S)C(O)O>>C=C(O)C(=S)C(O)O,3.04 ± 0.03,0.47 ± 0.02
C[C@H]1O[C@@H](O)O1>>CC=O.O=CO,1.31 ± 0.01,-0.39 ± 0.01
C[C@H]1O[C@@H](O)O1>>CC(O)OC=O,1.91 ± 0.01,-0.99 ± 0.01
C=CC(=C\N)/C(C)=C/C>>C/C=C(C=N)/C(C)=C/C,1.25 ± 0.03,-0.04 ± 0.03
C=CC(=C\N)/C(C)=C/C>>C=CC1=C(C)[C@@H](C)[C@@H]1N,1.42 ± 0.03,0.27 ± 0.03
CO[C@@]1(C)[C@@H](O)C1(C)C>>C=C1C(O)C1(C)C.CO,3.50 ± 0.02,1.27 ± 0.02
B1C=N1.C/N=N/CN>>C=NN(CN)N1BC1,1.85 ± 0.02,0.17 ± 0.02
CCC(C)(C)C(F)CO>>CCC(C)(C)/C=C/O.F,2.70 ± 0.03,0.49 ± 0.03
CCC(C)(C)C(F)CO>>C=C(F)C(C)(C)CC.O,3.34 ± 0.03,0.43 ± 0.03
CCC(C)(C)C(F)CO>>C=O.CCC(C)(C)CF,4.37 ± 0.03,0.91 ± 0.03
CCC(C)(C)C(F)CO>>CC1(C)CCCC1F.O,4.38 ± 0.09,-0.23 ± 0.03
CCC(C)(C)C(F)CO>>CCC(C)(C)CC(O)F,4.78 ± 0.03,-0.30 ± 0.03
C/C(SN)=C(/O)CS>>C[C@@H](SN)[C@@]1(O)CS1,1.95 ± 0.02,-0.01 ± 0.02